Calculated reactions (gas phase, no zero-point energy; machine-learned potential, ±0.7 kcal/mol)

N=C[C@@]12CNC[Si@@H]1CCO2
  C=NC[SiH]1CCO/C1=C/N   barrier 41.6 kcal/mol
  N/C=C1/CNC[SiH]1CC=O   barrier 50.7 kcal/mol
  N=CC1=CNC[SiH]1CCO   barrier 69.5 kcal/mol
  C=C[Si@H]1CNC[C@]1(O)C=N   barrier 80.8 kcal/mol